Addition, calculated (electronic energies, gas phase; relative to separate molecules; closed-shell steps only; ±0.8 kcal/mol)

(barrier, reaction energy; kcal/mol)
N=C1C=NC=N1.O=C(O)NC=S | O=C(O)NC(S)/N=C1/C=NC=N1 | 54 | -8
N#CC=C=CO.O=C(Cl)C(O)Br | N=C(C=C=CO)O/C(Cl)=C(\O)Br | 45 | 10
C1=CNC=NC1.N=C=C=O | NC(=C=O)C1C=NC=NC1 | 20 | -37
Cn1ccn(F)c1=N.N#CCC#CN | Cn1ccn(F)/c1=N\C(=N)CC#CN | 57 | -9
C=C(O)C(N)=O.FC#CC(F)Cl | C=C(O)C(=N)O/C(=C/F)C(F)Cl | 41 | -29
COC(O)N=N.N=COCC=O | CO/C(O)=N/NC(O)COC=N | 42 | -35
C=NC(N)O.N#COC(N)=O | C=N[C@@H](N)O[C@](N)(O)OC#N | 43 | 1
C/C=C/C(=O)F.C=C(N)N=C=O | C/C(=C/C(=O)F)C(=O)/N=C(\C)N | 39 | -25
CNC1CC1=N.OCS/N=C\F | CNC1=C(NC(F)NSCO)C1 | 44 | -6
BCC(=O)OC.CC(S)NCS | BC[C@@](O)(OC)SCN[C@@H](C)S | 43 | 6
BOCNO.CCC(=N)CS | BOCN(O)C(N)(CC)CS | 50 | -14
O/C=C(/O)CCl.O=C=NC#CF | O=C(CCl)C(O)O/C=N/C#CF | 53 | -11
C=CN(N)OC.NC1=C(Cl)C1N | CON(N)[C@@H](C)[C@@]1(Cl)C(=N)[C@@H]1N | 35 | -36
C#CC(=C)C#C.O[SiH2]S | C#CC(=C=C)CS[SiH2]O | 36 | -22
C=CNC#CS.NCC(O)PCl | C=CN/C=C(\S)P(Cl)C(O)CN | 44 | -50
N=C=N/C=N/N.OCC(O)CS | N=C(/N=C\NN)[C@@H](S)[C@@H](O)CO | 38 | -26
CCC(=S)CS.COC(N)CBr | CC[C@@H](CS)SN[C@H](CBr)OC | 51 | -8
C=NC(N)O.N#COC(N)=O | C=NC(O)NC(=N)OC(N)=O | 39 | -33
O=C=C1N=C[C]N1.OC(P)=C=CS | O=C=C1N=CC(SC=C=C(O)P)N1 | 3 | -40